Computed reactions and their energies (gas phase, electronic energies; from a machine-learned potential, ±0.4 kcal/mol)

N=C[C:1]1([OH:2])C[O:3]1>>N=C[C:1](C[OH:3])=[O:2]
broken C1-O3, O2-H4; formed O3-H4
ΔE = -16.8 kcal/mol

N=C[C:1]1(O)[CH2:2][O:3]1>>N=C[CH:1](O)[CH:2]=[O:3]
broken C1-O3, C2-H4; formed C1-H4
ΔE = -13.8 kcal/mol

O[C:2]1(C=[NH:1])C[O:3]1>>O[C:2]1(C[OH:3])C=[N:1]1
broken N1-H4, C2-O3; formed N1-C2, O3-H4
ΔE = 13.5 kcal/mol

N=[CH:1][C:2]1(O)C[O:3]1>>N=[C:1]=[C:2](O)C[OH:3]
broken C1-H4, C2-O3; formed O3-H4
ΔE = 9.1 kcal/mol